Calculated barriers (electronic energies, gas phase; closed-shell steps only)

**C#CC(CO)NCC**
  C=C=CNCC.C=O   barrier 202 ± 2 kJ/mol
  C=C1CCNC1CO   barrier 333 ± 2 kJ/mol
  C=C1OCC1NCC   barrier 337 ± 2 kJ/mol
  C#CCNCC.C=O   barrier 383 ± 2 kJ/mol

* * *

**CN(C)CC(Br)CC=O**
  Br.CN(C)C/C=C/C=O   barrier 226 ± 3 kJ/mol
  Br.CN(C)/C=C/CC=O   barrier 230 ± 3 kJ/mol
  C=CO.CN(C)/C=C\Br   barrier 281 ± 3 kJ/mol
  CN(C)CCC(Br)C=O   barrier 292 ± 3 kJ/mol
  CN(C)CC(Br)/C=C/O   barrier 302 ± 3 kJ/mol
  C=C(Br)CN(C)C.C=O   barrier 327 ± 3 kJ/mol

* * *

**O=CCCCOC(F)(F)F**
  C=CCC=O.OC(F)(F)F   barrier 276 ± 3 kJ/mol
  C=CO.C=COC(F)(F)F   barrier 277 ± 3 kJ/mol
  O/C=C/CCOC(F)(F)F   barrier 294 ± 3 kJ/mol
  O/C=C\CCOC(F)(F)F   barrier 307 ± 3 kJ/mol
  FC1CCCOC(F)(F)O1   barrier 328 ± 3 kJ/mol
  CCCC(=O)OC(F)(F)F   barrier 345 ± 3 kJ/mol
  FC(F)(F)OCCC1CO1   barrier 347 ± 9 kJ/mol

* * *

**CN(C)CC(CO)CC=O**
  C=C(CC=O)CN(C)C.O   barrier 310 ± 3 kJ/mol
  C=O.CN(C)CCCC=O   barrier 404 ± 3 kJ/mol

* * *

**C=N[C@](O)(NN=S)S[C@@H](C)Cl**
  C/N=C(\O)NN=S.CC(=S)Cl   barrier 128 ± 3 kJ/mol
  C/N=C(/O)NN=S.CC(=S)Cl   barrier 154 ± 3 kJ/mol
  CC(Cl)S/C(O)=N\CSN=N   barrier 154 ± 3 kJ/mol
  CC(Cl)S/C(O)=N/CSN=N   barrier 158 ± 3 kJ/mol
  C=CSC(O)(N=C)NN=S.Cl   barrier 162 ± 3 kJ/mol
  C=NC(=O)SC(C)Cl.N=NS   barrier 178 ± 3 kJ/mol

* * *

**O=C=C(F)C(=O)OCO**
  C=O.O=C=C(F)C(=O)O   barrier 100 ± 3 kJ/mol

* * *

**C=C=CC(Cl)(C=O)CCN**
  C=C1C=C(C=O)CCN1.Cl   barrier 111 ± 3 kJ/mol
  C=C=C/C(C=O)=C/CN.Cl   barrier 221 ± 3 kJ/mol
  C=C=C/C(=C/CN)C(O)Cl   barrier 262 ± 3 kJ/mol
  C=C=CC(C)(Cl)C=O.C=N   barrier 446 ± 3 kJ/mol

* * *

**CC(CC=O)c1ccc(C#N)cc1**
  C[C@H]1C[C@@H]2O[C@@H]3C=C1[C@H]2C=C3C#N   barrier 257 ± 4 kJ/mol
  C[C@H]1CC(=O)[C@H]2C=C(C#N)CC=C21   barrier 334 ± 4 kJ/mol
  C[C@H]1C[C@H]2O[C@@H]3C=C(C#N)[C@H]2C=C13   barrier 353 ± 4 kJ/mol

* * *

**CC(=O)CC(C)CC=O**
  C[C@H]1C=CO[C@@](C)(O)C1   barrier 153 ± 2 kJ/mol
  CC1=C[C@H](C)C[C@@H](O)O1   barrier 155 ± 2 kJ/mol
  C/C=C\C(C)=O.C=CO   barrier 230 ± 2 kJ/mol
  C=C(C)O.C=CCC=O   barrier 267 ± 2 kJ/mol
  C=C(O)CC(C)CC=O   barrier 288 ± 2 kJ/mol
  CC(=O)C[C@@H]1C[C@H](O)C1   barrier 383 ± 2 kJ/mol

* * *

**COC(C)(Cl)C1=NC1**
  COC1(C)N=C1CCl   barrier 180 ± 2 kJ/mol
  CO/C(C)=C1C=N\1.Cl   barrier 239 ± 9 kJ/mol
  COC(C)(Cl)CC#N   barrier 248 ± 9 kJ/mol
  COC1(C)N/C1=C/Cl   barrier 262 ± 2 kJ/mol
  [C-]#[N+]CC(C)(Cl)OC   barrier 299 ± 2 kJ/mol
  COC(CCl)C1=NC1   barrier 302 ± 2 kJ/mol
  CC(=O)C1=NC1.CCl   barrier 310 ± 2 kJ/mol

* * *

**C=C(C)C(=C)C(=S)NN**
  C=C(C)C(=C)/C(S)=N\N   barrier 159 ± 3 kJ/mol
  CC1=C(C(=S)NN)CC1   barrier 164 ± 3 kJ/mol
  C=C(C)[C@H]1C[C@]1([S-])N=[NH2+]   barrier 291 ± 4 kJ/mol
  C=C1C(=S)NNCC1C   barrier 306 ± 9 kJ/mol

* * *

**C=C(CCN)OC(C)=O**
  C#CCCN.CC(=O)O   barrier 241 ± 3 kJ/mol
  C=C=CCN.CC(=O)O   barrier 254 ± 3 kJ/mol
  C=C=O.CC(=O)CCN   barrier 257 ± 3 kJ/mol
  CC(=O)OC1(C)CCN1   barrier 304 ± 3 kJ/mol